Computed reactions and their energies (gas phase, electronic energies; reactants and products apart; closed-shell steps only)

From C=CO/C=C\NC
→ C/N=C/[C@@H]1O[C@@H]1C: ΔE -9 ± 2 kJ/mol
→ C#C.CNCC=O: ΔE 115 ± 2 kJ/mol  (loss of acetylene)

---

From OCS/N=C\F
→ C=O.F/C=[NH+]\[S-]: ΔE 153 ± 2 kJ/mol  (loss of formaldehyde)
→ C1=NSCO1.F: ΔE -1 ± 2 kJ/mol  (loss of hydrogen fluoride)
→ C=O.F/C=N\S: ΔE 90 ± 2 kJ/mol  (loss of formaldehyde)
→ C=O.FCN=S: ΔE 188 ± 9 kJ/mol  (loss of formaldehyde)
→ C#N.OCSF: ΔE 84 ± 2 kJ/mol  (loss of hydrogen cyanide)

---

From S=CC1=C=CC=CO1
→ O=C/C=C\C#CC=S: ΔE -74 ± 2 kJ/mol  (ring opening)
→ C1=C[C@@H]2OC3=C1[C@@H]3S2: ΔE 84 ± 2 kJ/mol

---

From CC(C)/C(Br)=C(/N)CO
→ CC(C)C(Br)C(=[NH2+])C[O-]: ΔE 181 ± 3 kJ/mol  ([1,4] hydrogen shift)
→ CC(C)C(Br)C(=N)CO: ΔE -18 ± 3 kJ/mol  ([1,3] hydrogen shift)
→ C=O.CC(C)/C(Br)=C/N: ΔE 79 ± 3 kJ/mol  (loss of formaldehyde)

---

From CC(CC=O)C1=C(CO)SC1
→ C=C(C(=S)CO)C(C)CC=O: ΔE 2 ± 3 kJ/mol  (ring opening)
→ C[C@@H]1CCO[C@]2(CO)SC=C12: ΔE 13 ± 3 kJ/mol
→ C[C@@H]1C=CO[C@]2(CO)SC[C@@H]12: ΔE 12 ± 3 kJ/mol
→ C/C=C1\CSC1CO.C=C=O: ΔE 101 ± 3 kJ/mol  (loss of ketene)
→ C[C@@H](CC=O)[C@H]1CS[C@@H]1C=O: ΔE -27 ± 3 kJ/mol
→ CC(/C=C/O)C1=C(CO)SC1: ΔE 51 ± 3 kJ/mol  ([1,3] hydrogen shift)
→ CC(CC=O)C(=C=CO)CS: ΔE 64 ± 3 kJ/mol

---

From C=C1C(C)N1O.COC12[CH-][S+]1N2CO
→ C=C1C(C)[N+]1(O)/C=C(/OC)N([S-])CO: ΔE -14 ± 4 kJ/mol

---

From C=C1N=C(C)N2CCC1C2
→ C=C1[N-]C(=C)[NH+]2CCC1C2: ΔE 159 ± 3 kJ/mol  ([1,3] hydrogen shift)
→ C=C1[N-][C@@H](C)[N+]2=CC[C@H]1C2: ΔE 252 ± 9 kJ/mol  (hydrogen shift)
→ C=C1[N-][C@@H](C)[N+]2=C[C@H]1CC2: ΔE 277 ± 9 kJ/mol  (hydrogen shift)
→ CC1=N[C@@]2(C)[C@H]3C[C@@H]1CN32: ΔE -5 ± 3 kJ/mol
→ C=C1N=C(C)C2CCN1C2: ΔE 10 ± 3 kJ/mol  ([1,5] hydrogen shift)

---

From CC(O)C/C(Cl)=C/F
→ C=C(Cl)CF.CC=O: ΔE 64 ± 2 kJ/mol  (loss of acetaldehyde)
→ C=CC/C(Cl)=C/F.O: ΔE 72 ± 2 kJ/mol  (loss of water)
→ CC(O)C=C=CF.Cl: ΔE 143 ± 2 kJ/mol  (loss of hydrogen chloride)
→ C/C(Cl)=C/F.CC=O: ΔE 61 ± 2 kJ/mol  (loss of acetaldehyde)

---

From CNSCN.Nc1ncsc(=O)n1
→ CN(SCN)C1(O)N=C(N)N=CS1: ΔE -3 ± 4 kJ/mol  (addition)

---

From C/C=C(\N)CC1(S)CN1
→ CC[C@@]1(N)C[C@]2(CN2)S1: ΔE -6 ± 3 kJ/mol
→ C/C=C(\N)CC(=S)CN: ΔE -62 ± 3 kJ/mol
→ C=C(N)CC.SC1=NC1: ΔE 124 ± 3 kJ/mol
→ CCC(=N)CC1=NC1.S: ΔE 102 ± 3 kJ/mol  (loss of hydrogen sulfide)
→ C/C=C(\N)CC1=NC1.S: ΔE 110 ± 3 kJ/mol  (loss of hydrogen sulfide)
→ C/C=C(\N)C/C(S)=N/C: ΔE -72 ± 3 kJ/mol
→ C=C(N)CC.SC1=CN1: ΔE 274 ± 3 kJ/mol

---

From NCC1C=CNC1
→ C1=CCNC1.C=N: ΔE 116 ± 2 kJ/mol
→ C1N[C@H]2C[C@@H]1CN2: ΔE -21 ± 2 kJ/mol
→ C=C1C=CNC1.N: ΔE 39 ± 2 kJ/mol  (loss of ammonia)
→ C/N=C\C=C/CN: ΔE 64 ± 2 kJ/mol

---

From COC(=O)C[C@@H]1CS[C@H](C)C1
→ C/C=C/C(CS)CC(=O)OC: ΔE 78 ± 3 kJ/mol
→ C=C(CC(=O)OC)CC(C)S: ΔE 77 ± 3 kJ/mol
→ COC(=O)/C=C/CSC(C)C: ΔE 75 ± 3 kJ/mol
→ CO[C@@H]1C[C@@H]2CS[C@H](CO1)C2: ΔE 98 ± 3 kJ/mol